Lowest calculated barriers found (gas phase, no zero-point energy)

# C=C1CN(C)CC1=C=NC
→ CCC1=C(C#N)CN(C)C1: barrier 45.8 ± 2.1 kcal/mol   ΔE = -34.5 ± 0.7 kcal/mol  ([1,5] shift of a group)
→ C=C1C[N+](=C)C/C1=C/[N-]C: barrier 53.5 ± 0.8 kcal/mol   ΔE = 33.5 ± 2.1 kcal/mol  ([1,5] hydrogen shift)
→ C=N[C]C1=C(C)CN(C)C1: barrier 57.3 ± 0.8 kcal/mol   ΔE = 17.4 ± 0.7 kcal/mol  ([1,6] hydrogen shift)
→ CC1=C(C2=NC2)CN(C)C1: barrier 63.9 ± 0.7 kcal/mol   ΔE = 3.0 ± 0.7 kcal/mol
→ C=N/C=C1/CN(C)CC1=C: barrier 73.4 ± 0.7 kcal/mol   ΔE = -7.2 ± 0.7 kcal/mol  ([1,3] hydrogen shift)